Calculated reactions, lowest barriers found (gas phase, no zero-point energy; reactants and products apart; closed-shell steps only; machine-learned potential)

C=COC(C)C(=O)OC

| product | reaction energy (kcal/mol) | barrier (kcal/mol) |
|---|---|---|
| C=CC(=O)OC.CC=O | 6.0 ± 0.4 | 46.3 ± 0.4 |
| CO[C@]1(O)C=CO[C@@H]1C | 6.9 ± 0.4 | 66.2 ± 0.4 |
| CC[C@H]1OC(=O)[C@H](C)O1 | -24.3 ± 0.4 | 82.0 ± 0.4 |
| C=COC(C)C=O.C=O | 34.3 ± 0.4 | 83.0 ± 0.4 |

C#CCC(=O)OOC(C)=O

| product | reaction energy (kcal/mol) | barrier (kcal/mol) |
|---|---|---|
| C#CC=C=O.CC(=O)OO | 30.7 ± 0.4 | 55.8 ± 0.4 |
| C#CCC1(O)OOC(=C)O1 | 27.8 ± 0.5 | 63.7 ± 0.4 |
| C#C/C=C(/O)OOC(C)=O | 22.0 ± 0.4 | 69.4 ± 0.4 |

C#CCC(=C)[C@H](C)[C@H](C)NO

| product | reaction energy (kcal/mol) | barrier (kcal/mol) |
|---|---|---|
| C#CC[C@H]1CON[C@@H](C)[C@H]1C | -12.6 ± 0.8 | 71.7 ± 0.8 |
| C#CCC(=C)CC.C/C=N\O | 8.5 ± 0.8 | 93.6 ± 0.8 |

C=CC1=CC(Cl)C1

| product | reaction energy (kcal/mol) | barrier (kcal/mol) |
|---|---|---|
| C=CC(=C)/C=C/Cl | -4.2 ± 0.5 | 33.0 ± 0.5 |
| ClC/C=C1\C=CC1 | 5.2 ± 0.5 | 52.8 ± 0.5 |
| C=CC1=CC=C1.Cl | 52.4 ± 0.5 | 62.5 ± 0.5 |
| C/C=C1/C=C(Cl)C1 | 1.5 ± 0.5 | 80.3 ± 0.5 |

C#CN(C)N=C.C=C1CC1F

| product | reaction energy (kcal/mol) | barrier (kcal/mol) |
|---|---|---|
| C=NN(C)C(=C)CC1=CC1F | -41.8 ± 0.8 | 37.9 ± 0.8 |
| C#CN(C)N(C)CC1=C(F)C1 | 5.6 ± 0.8 | 48.5 ± 0.8 |
| C=NN(C)[C]C/C=C1\CC1F | -7.8 ± 0.8 | 61.1 ± 0.8 |

N=C1[SiH2]C1O

| product | reaction energy (kcal/mol) | barrier (kcal/mol) |
|---|---|---|
| N=C([SiH2-])C=[OH+] | 13.9 ± 2.0 | 24.1 ± 2.0 |
| N=CC(O)=[SiH2] | -14.3 ± 0.4 | 50.7 ± 0.4 |

C1O[SiH2]1.C=CCN(O)S

| product | reaction energy (kcal/mol) | barrier (kcal/mol) |
|---|---|---|
| C=CCN(S)O[SiH2]OC | -69.9 ± 0.6 | 13.3 ± 0.6 |
| C=CCN(O)[SiH2]OCS | -67.1 ± 0.6 | 14.6 ± 0.7 |
| ON(S)CC1CCO[SiH2]1 | -63.8 ± 0.6 | 28.5 ± 0.7 |

N=C(Cl)C1CN1.OCC=S

| product | reaction energy (kcal/mol) | barrier (kcal/mol) |
|---|---|---|
| N[C@](Cl)(S/C=C/O)[C@H]1CN1 | -13.7 ± 0.7 | 28.8 ± 0.7 |
| Cl.N=C(OCC=S)C1CN1 | -1.7 ± 0.7 | 34.5 ± 0.7 |
| OCCSN/C(Cl)=C1/CN1 | 10.1 ± 0.7 | 43.2 ± 0.7 |